Computed reactions and their energies (gas phase, no zero-point energy; relative to separate molecules; products apart, ions in contact; from a machine-learned potential)

product, reaction energy (kcal/mol)

**CC(=O)NCCl.[SiH4]**
CC(NCCl)O[SiH3]	-25.3 ± 0.5
CC=O.[SiH3]NCCl	-2.2 ± 0.5
CC(=O)N([SiH3])CCl.[H][H]	-4.6 ± 0.5


**C=COC.COCCl**
C=C[O+](C)COC.[Cl-]	35.7 ± 0.6
COCCC(Cl)OC	-24.8 ± 0.6
COCC(CCl)OC	-18.2 ± 0.6
COCCCOCCl	-21.6 ± 0.6
CCC(OC)OCCl	-30.0 ± 0.6
COC(C)COCCl	-23.6 ± 0.6
COC(Cl)C[CH-][OH+]C	56.1 ± 0.6


**C#CCOCC.FC1(S)N2C3(Cl)C=P213**
CCOC=C=C[C@@]1(Cl)CP2N1[C@]2(F)S	-34.9 ± 1.0
C=C(COCC)SC1(F)N2C3(Cl)C=P231	-38.4 ± 1.0
CCOC/C=C/SC1(F)N2C3(Cl)C=P231	-37.5 ± 1.0